Calculated barriers (electronic energies, gas phase; closed-shell steps only; machine-learned potential)

CC(=O)CC1=CCCC1

| product | barrier (kcal/mol) |
|---|---|
| CC(=O)C=C1CCCC1 | 62.7 ± 0.4 |
| C[C@@]1(O)CC2=CCC[C@@H]21 | 64.3 ± 0.4 |
| C/C(O)=C/C1=CCCC1 | 68.3 ± 0.4 |
| C=C(O)CC1=CCCC1 | 69.2 ± 0.4 |
| C[C@@H]1C=C2CCC[C@@H]2O1 | 70.5 ± 0.4 |
| C[C@@H]1C=C2CCC[C@H]2O1 | 72.5 ± 2.0 |
| C[C@@H]1CC2=CCC[C@H]2O1 | 76.6 ± 0.4 |
| C[C@@H]1CC2=CCC[C@@H]2O1 | 80.1 ± 2.0 |